Easiest reactions found, calculated (gas phase, no zero-point energy; reactants and products apart; closed-shell steps only)

C[C@@H]1C=CO[C@H]1N[SiH3]
→ CC(/C=C\O)/C=N/[SiH3]: barrier 39.0 ± 0.6 kcal/mol, ΔE = 10.0 ± 0.6 kcal/mol
→ CC(/C=N/[SiH3])CC=O: barrier 39.2 ± 0.6 kcal/mol, ΔE = 4.5 ± 0.6 kcal/mol
→ C[C@H]1[C@@H]2N[SiH2][C@H]1CO2: barrier 51.5 ± 0.6 kcal/mol, ΔE = -13.7 ± 0.6 kcal/mol
→ Cc1ccoc1.N[SiH3]: barrier 73.1 ± 0.6 kcal/mol, ΔE = 3.5 ± 0.6 kcal/mol

CC1OC=C1Cl.O=CC(=O)CCl
→ CC1=C(Cl)[C@@H]([C@@H](O)C(=O)CCl)O1: barrier 25.0 ± 0.8 kcal/mol, ΔE = -26.6 ± 0.8 kcal/mol
→ CC1=C(Cl)C(OCC(=O)CCl)O1: barrier 37.8 ± 0.9 kcal/mol, ΔE = -17.0 ± 0.8 kcal/mol
→ C[C@@H]1O[C@@H](OC(=C=O)CCl)[C@@H]1Cl: barrier 41.0 ± 0.8 kcal/mol, ΔE = -13.6 ± 0.8 kcal/mol

FC(Cl)N=C1C2=C1C2
→ F/C=N/C1=C2CC21Cl: barrier 18.9 ± 0.6 kcal/mol, ΔE = -25.2 ± 0.6 kcal/mol
→ F/C=N\C1=C2CC21Cl: barrier 21.2 ± 0.6 kcal/mol, ΔE = -24.5 ± 0.6 kcal/mol
→ FC12CC1=C2/N=C/Cl: barrier 41.6 ± 0.6 kcal/mol, ΔE = -21.4 ± 0.6 kcal/mol

NN1CCCO1
→ N=NCCCO: barrier 36.6 ± 0.4 kcal/mol, ΔE = -20.0 ± 0.4 kcal/mol
→ NNCCC=O: barrier 42.1 ± 2.0 kcal/mol, ΔE = -24.6 ± 0.4 kcal/mol
→ N/N=C\CCO: barrier 49.4 ± 2.0 kcal/mol, ΔE = -24.4 ± 0.4 kcal/mol
→ NN1CC1CO: barrier 82.3 ± 0.5 kcal/mol, ΔE = -5.3 ± 0.4 kcal/mol

C=C1CN=C1P
→ C=C=C(P)N=C: barrier 40.0 ± 0.5 kcal/mol, ΔE = 9.9 ± 0.4 kcal/mol
→ C=C1CNC1=P: barrier 47.9 ± 0.4 kcal/mol, ΔE = -3.7 ± 0.4 kcal/mol
→ C=C=C.N#CP: barrier 70.7 ± 2.0 kcal/mol, ΔE = 7.0 ± 0.4 kcal/mol
→ [C-]#[N+]CC(=C)P: barrier 72.5 ± 0.4 kcal/mol, ΔE = -4.5 ± 0.4 kcal/mol
→ C=CCN=C=P: barrier 74.3 ± 0.4 kcal/mol, ΔE = -7.5 ± 0.4 kcal/mol
→ CC1=CN=C1P: barrier 90.6 ± 0.5 kcal/mol, ΔE = 28.9 ± 0.4 kcal/mol

C=C(/C(Cl)=N\CC)C(C)C
→ C/C=N/C(Cl)=C(\C)C(C)C: barrier 39.3 ± 0.7 kcal/mol, ΔE = -3.3 ± 0.7 kcal/mol
→ C=C.C=C(C(=N)Cl)C(C)C: barrier 71.2 ± 0.7 kcal/mol, ΔE = 17.1 ± 0.7 kcal/mol
→ C=C=C(Cl)NCC.C=CC: barrier 72.7 ± 0.7 kcal/mol, ΔE = 46.3 ± 0.7 kcal/mol
→ C=C=C(Cl)/N=C\C.CCC: barrier 93.4 ± 0.7 kcal/mol, ΔE = 42.9 ± 0.7 kcal/mol

CCN(O)C=N
→ CC[NH+]([O-])C=N: barrier 52.5 ± 0.4 kcal/mol, ΔE = 25.6 ± 0.4 kcal/mol
→ C=C.N/C=N\O: barrier 57.6 ± 0.4 kcal/mol, ΔE = 15.3 ± 0.4 kcal/mol
→ CCN/C=N/O: barrier 72.6 ± 0.4 kcal/mol, ΔE = -1.8 ± 0.4 kcal/mol
→ CCN=C=N.O: barrier 73.9 ± 0.4 kcal/mol, ΔE = -23.0 ± 0.4 kcal/mol
→ CC[NH+](O)[C-]=N: barrier 76.9 ± 0.4 kcal/mol, ΔE = 40.1 ± 0.4 kcal/mol

C/N=C(/CON)NC
→ CNC(=CON)NC: barrier 58.9 ± 0.6 kcal/mol, ΔE = 6.5 ± 0.6 kcal/mol
→ C.C=NC(=N)CON: barrier 76.7 ± 0.6 kcal/mol, ΔE = 10.9 ± 0.6 kcal/mol

C[C@@H]1C[C@H](O)N[C@@]1(C)O
→ CC1=N[C@@H](O)C[C@H]1C.O: barrier 49.2 ± 0.6 kcal/mol, ΔE = 7.3 ± 0.6 kcal/mol
→ C[C@@H]1CC=N[C@@]1(C)O.O: barrier 50.2 ± 0.6 kcal/mol, ΔE = 9.0 ± 0.6 kcal/mol
→ C=C1N[C@@H](O)C[C@H]1C.O: barrier 52.3 ± 0.6 kcal/mol, ΔE = 14.0 ± 0.6 kcal/mol
→ C[C@@H]1C=CN[C@@]1(C)O.O: barrier 53.8 ± 0.6 kcal/mol, ΔE = 13.1 ± 0.6 kcal/mol
→ CC(C)C(C)(O)NC=O: barrier 82.8 ± 0.7 kcal/mol, ΔE = -8.2 ± 0.6 kcal/mol
→ CCCC(O)NC(C)=O: barrier 88.2 ± 0.6 kcal/mol, ΔE = -8.1 ± 0.6 kcal/mol

CCC/N=C(/N)SCSC
→ CCCNC(=N)SCSC: barrier 50.7 ± 0.7 kcal/mol, ΔE = 1.0 ± 0.7 kcal/mol

CCC1=C(O)OCO1
→ CCC(=C=O)OCO: barrier 55.8 ± 0.3 kcal/mol, ΔE = 10.5 ± 0.3 kcal/mol
→ CCC1OCOC1=O: barrier 58.8 ± 0.3 kcal/mol, ΔE = -28.9 ± 0.3 kcal/mol
→ C.C=C1OCOC1=O: barrier 64.3 ± 0.3 kcal/mol, ΔE = -9.8 ± 0.3 kcal/mol

C/C(N)=C(/C)S.FC1=N[C@@H]2C[C@H]12
→ CC(=S)[C@](C)(N)[C@]1(F)N[C@@H]2C[C@@H]21: barrier 18.4 ± 0.9 kcal/mol, ΔE = -28.4 ± 0.8 kcal/mol
→ CC(=S)[C@](C)(N)N1[C@@H]2C[C@@H]2[C@@H]1F: barrier 21.2 ± 0.9 kcal/mol, ΔE = -23.4 ± 0.8 kcal/mol